Calculated relative energies of isomers, kcal/mol (electronic energies, gas phase; best shapes found; machine-learned potential)

C[C@@H]1C[C@H](N)CC[C@H]1F  0.0
C[C@H]1[C@@H](F)[C@H](C)C[C@@H]1N  5.6 ± 0.6
C[C@@H]1CCNCC[C@H]1F  13.6 ± 0.6
C=C[C@@H](F)[C@H](C)CCN  27.0 ± 0.6

BrC1=NOCN1  0.0
N=C(Br)N1CO1  21.4 ± 0.4
C=[NH+]/C(Br)=N\[O-]  31.8 ± 0.5
O=NC1(Br)CN1  33.1 ± 0.4
BrC1=N[OH+]C[N-]1  37.4 ± 0.4
BrC1=[NH+][CH-]ON1  51.0 ± 0.5

O=C(Br)C1CS1  0.0
O=C(Br)CC=S  2.4 ± 0.4
O/C(Br)=C\C=S  5.1 ± 0.4
O=C1CSC1Br  5.7 ± 0.4
O=C=CCSBr  10.4 ± 0.4
O/C(Br)=C1/CS1  27.4 ± 0.4

CC(=S)CCC(C)C=O  0.0
CCC(C)(C=O)C(C)=S  0.5 ± 0.6
C[C@@]1(S)CC[C@@]1(C)C=O  5.9 ± 0.6
CC(=S)CC/C(C)=C/O  6.6 ± 0.6
C=CC(C)(S)/C(C)=C\O  13.6 ± 0.6

ClNC/N=C1/CC=CO1  0.0
[CH2-]/[NH+]=N/C1(Cl)CC=CO1  13.1 ± 0.6
ClC1(N2CN2)CC=CO1  13.2 ± 0.6
[CH2-]/[NH+]=N\C1(Cl)CC=CO1  14.2 ± 0.6
O=CCC/C(Cl)=[N+]1/C[N-]1  37.2 ± 0.6

CC(Br)/C(N)=N\CF  0.0
CC(NCF)C(=N)Br  4.5 ± 0.6
C=CC(N)(Br)NCF  12.3 ± 0.6
C[C@@H]1N(CF)[C@@]1(N)Br  25.5 ± 0.6

CC[C@]1(PC)CCC[C@H]1C  0.0
CP[C@@]1(C)[C@H](C)[C@@H](C)[C@@H]1C  12.1 ± 0.7
C=C[C@@H](C)[C@@](C)(CC)PC  16.3 ± 0.7

C[SiH2]C1=CCC=C(F)C1  0.0
FC1=CCCC(C[SiH3])=C1  9.3 ± 0.7
FC1=CCCC2(C[SiH2]2)C1  21.9 ± 0.6
C/[SiH]=C1\CCC=C(F)C1  23.0 ± 0.6
C=C(F)CC/C=C1\C[SiH2]1  49.1 ± 0.6

CC(=O)C(O)(S)CC=S  0.0
CC(=O)C(=S)CC(O)S  0.7 ± 0.6
CC(=O)C(C)(S)OC=S  6.6 ± 0.6
CC(=O)[C@@]1(S)C[C@H](S)O1  11.3 ± 0.6

C=C/C=C1/CC1=O  0.0
O=C1CC12C=CC2  5.8 ± 0.3
CC(=O)C1=CC=C1  9.0 ± 0.3